Calculated reactions, lowest barriers found (electronic energies, gas phase; relative to separate molecules; products apart, ions in contact; closed-shell steps only)

From CCOC(N)(C#N)ON
→ CCOC(=N)C#N.NO: ΔE = +0.45 ± 0.03 eV   Ea = 2.14 ± 0.03 eV
→ CCOC(=[NH2+])C#N.N[O-]: ΔE = +2.02 ± 0.09 eV   Ea = 2.16 ± 0.09 eV  (dissociation)
→ CC=O.N=C=C(N)ON: ΔE = +1.92 ± 0.03 eV   Ea = 2.59 ± 0.03 eV  (loss of acetaldehyde)
→ CCO.N#CC(=N)ON: ΔE = +0.62 ± 0.03 eV   Ea = 2.59 ± 0.03 eV  (loss of ethanol)
→ C=C.N#CC(N)(O)ON: ΔE = +0.74 ± 0.03 eV   Ea = 2.95 ± 0.03 eV  (loss of ethylene)
From CNC1N(Cl)OC1(C)C
→ CNC1=NOC1(C)C.Cl: ΔE = -0.67 ± 0.03 eV   Ea = 1.70 ± 0.03 eV  (loss of hydrogen chloride)
→ C/N=C/C(C)(C)ONCl: ΔE = -0.01 ± 0.03 eV   Ea = 1.72 ± 0.03 eV
→ CNC=C(C)C.O=NCl: ΔE = +0.12 ± 0.03 eV   Ea = 2.18 ± 0.09 eV  (retro-[2+2] cycloaddition)
→ C=C(C)C(NC)N(O)Cl: ΔE = +0.08 ± 0.03 eV   Ea = 2.88 ± 0.03 eV
From COC(S)=C=O.S=C=CS
→ COC1(S)C(=O)[SH+]C=C1[S-]: ΔE = -0.76 ± 0.03 eV   Ea = 0.59 ± 0.03 eV  ([3+2] cycloaddition)
→ COC(=S)C(=O)C(=S)CS: ΔE = -2.21 ± 0.03 eV   Ea = 0.82 ± 0.03 eV  (addition)
→ COC(S)C(=O)C(=S)C=S: ΔE = -1.55 ± 0.03 eV   Ea = 0.99 ± 0.03 eV  (addition)
→ COC(=[SH+])C=O.S=C=C[S-]: ΔE = +0.34 ± 0.09 eV   Ea = 1.00 ± 0.09 eV  (hydrogen transfer between molecules)
→ COC(=S)C(=O)C(S)C=S: ΔE = -2.03 ± 0.03 eV   Ea = 1.00 ± 0.09 eV  (addition)
From N=C=CPN.[O-]c1c[nH+]oc1
→ [NH+]#CCPN.[O-]c1cnoc1: ΔE = -0.08 ± 0.03 eV   Ea = 0.61 ± 0.03 eV  (hydrogen transfer between molecules)
From CC(C)(O)/C(S)=C/N
→ CC(C)(O)C([S-])C=[NH2+]: ΔE = +0.66 ± 0.02 eV   Ea = 1.53 ± 0.02 eV  ([1,2] hydrogen shift)
→ CC(C)(O)C(=S)C=N.[H][H]: ΔE = +1.44 ± 0.02 eV   Ea = 2.73 ± 0.02 eV  (loss of hydrogen)
From CCSC(=O)C(C)=C=O
→ C=C.CC(=C=O)C(O)=S: ΔE = +1.21 ± 0.03 eV   Ea = 2.34 ± 0.03 eV  (loss of ethylene)
→ CCS/C(O)=C1/CC1=O: ΔE = +2.01 ± 0.03 eV   Ea = 2.77 ± 0.03 eV
→ C=C.CC(=C=O)C(=O)S: ΔE = +1.23 ± 0.03 eV   Ea = 3.16 ± 0.03 eV  (loss of ethylene)
→ CCSC(=O)C1CC1=O: ΔE = +1.02 ± 0.03 eV   Ea = 3.38 ± 0.03 eV
From C=CC1=C(C)CC1
→ C=CC(=C)C(=C)C: ΔE = -0.16 ± 0.01 eV   Ea = 1.64 ± 0.01 eV  (ring opening)
→ C=C1CC/C1=C/C: ΔE = +0.14 ± 0.01 eV   Ea = 1.83 ± 0.01 eV  ([1,5] hydrogen shift)
→ CC12CC=C1CC2: ΔE = +1.48 ± 0.01 eV   Ea = 2.61 ± 0.01 eV  (ring closure (ring of 4))
→ C/C=C1\CC=C1C: ΔE = +0.09 ± 0.01 eV   Ea = 3.45 ± 0.01 eV  ([1,5] hydrogen shift)
From C[C@@]1(O)PCC=N[C@@H]1CN
→ C[C@@]1([O-])PCC=[NH+][C@@H]1CN: ΔE = +1.59 ± 0.03 eV   Ea = 1.86 ± 0.03 eV  ([1,4] hydrogen shift)
→ CC(=O)PCC/N=C/CN: ΔE = +0.31 ± 0.03 eV   Ea = 2.51 ± 0.03 eV
→ CC(=O)C(CN)/N=C\CP: ΔE = +0.36 ± 0.03 eV   Ea = 3.32 ± 0.03 eV
→ C=N[C@H](CN)[C@](C)(O)P=C: ΔE = +0.95 ± 0.03 eV   Ea = 3.67 ± 0.03 eV
→ CP[C@@]1(C)OC=N[C@@H]1CN: ΔE = -0.20 ± 0.03 eV   Ea = 3.82 ± 0.03 eV
From COC1C2=C1C2.N=C1SOC1O
→ CO[C@@H]1[C@@H]2C[C@]12O[C@@H]1OSC1=N: ΔE = -2.55 ± 0.04 eV   Ea = 1.44 ± 0.04 eV  (addition)
From O=C=C=C1N=C(S)CO1
→ O=C=C=C1NC(=S)CO1: ΔE = -0.54 ± 0.03 eV   Ea = 1.45 ± 0.03 eV  ([1,3] hydrogen shift)
→ O=C=C=C=NC(S)C=O: ΔE = +0.45 ± 0.03 eV   Ea = 2.49 ± 0.03 eV
→ COC(=C=C=O)N=C=S: ΔE = +0.18 ± 0.03 eV   Ea = 3.47 ± 0.03 eV
→ O=C=Cc1nc(S)co1: ΔE = -0.84 ± 0.03 eV   Ea = 3.56 ± 0.03 eV  ([1,5] hydrogen shift)
From CCN1C(=O)CC1F
→ CC/N=C/CC(=O)F: ΔE = -0.01 ± 0.02 eV   Ea = 2.47 ± 0.02 eV
→ CCN1C=CC1=O.F: ΔE = +1.58 ± 0.02 eV   Ea = 2.56 ± 0.02 eV  (loss of hydrogen fluoride)
→ C=CF.CCN=C=O: ΔE = +0.91 ± 0.02 eV   Ea = 2.62 ± 0.02 eV  (retro-[2+2] cycloaddition)
→ C/C=N/C(F)CC=O: ΔE = +0.55 ± 0.02 eV   Ea = 3.34 ± 0.02 eV
→ C/C=N\C(F)CC=O: ΔE = +0.77 ± 0.02 eV   Ea = 3.52 ± 0.03 eV
→ CCNC(F)C=C=O: ΔE = +0.79 ± 0.02 eV   Ea = 3.59 ± 0.02 eV
→ CCN1C(O)=CC1F: ΔE = +1.55 ± 0.02 eV   Ea = 3.89 ± 0.02 eV  ([1,3] hydrogen shift)
From NOCC(O)(S)C(F)=C=O
→ NOCC(=S)C(F)=C=O.O: ΔE = +0.04 ± 0.03 eV   Ea = 1.64 ± 0.03 eV  (loss of water)
→ NOCC(=O)C(F)=C=O.S: ΔE = +0.09 ± 0.03 eV   Ea = 1.71 ± 0.03 eV  (loss of hydrogen sulfide)
→ NOC[C@@]1(O)S[C@@H]1F.[C-]#[O+]: ΔE = -0.70 ± 0.03 eV   Ea = 1.80 ± 0.03 eV  (loss of carbon monoxide)
→ O=C1NOC[C@@](O)(S)[C@H]1F: ΔE = -1.80 ± 0.03 eV   Ea = 2.13 ± 0.03 eV
→ NOC[C@@]1(S)OC(=O)[C@H]1F: ΔE = -1.09 ± 0.03 eV   Ea = 2.32 ± 0.03 eV
→ NOCC(=O)S.OC#CF: ΔE = +1.91 ± 0.03 eV   Ea = 2.49 ± 0.03 eV
→ NOCC1(S)OC(O)=C1F: ΔE = +0.43 ± 0.03 eV   Ea = 2.98 ± 0.03 eV